Retro-[4+2] cycloaddition, calculated (electronic energies, gas phase; products apart; closed-shell steps only)

(reaction energy, barrier; eV)
OC1=C=C(Cl)NCC1>>C=C(O)C#CCl.C=N  1.45 ± 0.02  2.28 ± 0.02
CC1=C=CO[C@H](O)[C@@H]1C>>C#C/C(C)=C\C.O=CO  -0.76 ± 0.02  1.42 ± 0.02
C=C1SC=C=C2CC12>>C#CC1=CC1.C=C=S  1.57 ± 0.02  2.54 ± 0.02
NC1NSC2=C(CC2)N1>>N=C1CCC1=S.N=CN  0.37 ± 0.03  1.03 ± 0.03
OC1=C=C(Cl)NCC1>>C=C.N=C(Cl)C#CO  1.36 ± 0.02  2.41 ± 0.02
N=C(S)C1=NOCCO1>>C=C.N=C(S)C(=O)N=O  1.82 ± 0.09  2.86 ± 0.09
CC1=C=C(C)SOC1>>C=O.CC#CC(C)=S  0.04 ± 0.03  1.14 ± 0.03
CN1C=NC(C)(F)C(=C=S)C1>>C/N=C/N=C(/C)F.C=C=C=S  2.14 ± 0.03  2.35 ± 0.04
OC1=CSNC(=S)O1>>N=C=S.O=C(O)C=S  -0.38 ± 0.03  1.08 ± 0.02
O=c1oc2nn1NCN2>>C=N.N=C1N=NC(=O)O1  -2.02 ± 0.03  0.26 ± 0.03
C=C1OC2=CC2O1>>C=C=O.O=C1C=C1  -1.11 ± 0.01  0.39 ± 0.02
C=NC1=C2OC(=S)NC12C>>C=NC1=C(C)C1=O.N=C=S  -0.81 ± 0.03  0.91 ± 0.03